Calculated reaction energies (gas phase, no zero-point energy; reactants and products apart; closed-shell steps only)

reaction, reaction energy (kcal/mol)
ClCC1=CON1.S=NC1C=C1S >> SC1=C[C@H]1NS[C@H]1ON/C1=C/Cl  -34.4 ± 2.2
C=C1SP(C)OOC1(F)CF >> C=C1SP(C)(=O)OC1(F)CF  -97.5 ± 0.8
C=C1SP(C)OOC1(F)CF >> C=POOC(F)(CF)C(C)=S  +30.9 ± 0.8
C[C@H](N)[C@](C)(O)N(C)O >> C=N[C@@](C)(O)[C@H](C)N.O  -25.9 ± 0.6
C=C1CCN=C(OCC)C1 >> C=C.C=C1CCNC(=O)C1  +9.5 ± 0.7
C=C1CCN=C(OCC)C1 >> C=C=C.C=NC(=C)OCC  +66.9 ± 0.7
C#CSNC.C/C=C(/S)CBr >> C=CC(S)(/C=C/SNC)CBr  -34.6 ± 0.8
C#CSNC.C/C=C(/S)CBr >> C/C=C(\CBr)SC[C]SNC  -2.7 ± 0.8
CC(Br)(CO)C(=C=O)CCO >> CC(Br)(CO)C1=C(O)OCC1  -12.2 ± 0.8
CC(Br)(CO)C(=C=O)CCO >> C[C@](Br)(CO)[C@@H]1CCOC1=O  -34.2 ± 0.8
CC(Br)(CO)C(=C=O)CCO >> C/C(Br)=C(\C=O)CCO.C=O  +17.4 ± 0.8
CC(Br)(CO)C(=C=O)CCO >> C=C(C=O)C(C)(Br)CO.C=O  +20.4 ± 0.8
CC(Br)(CO)C(=C=O)CCO >> O=C[C@]1(CCO)C[C@@]1(Br)CO  +8.9 ± 0.8
CC(Br)(CO)C(=C=O)CCO >> C[C@]1(Br)CO[C@@H]1CCO.[C-]#[O+]  +7.3 ± 0.8
CC(Br)(CO)C(=C=O)CCO >> C=C(Br)CO.OC#CCCO  +57.1 ± 0.8
CC(Br)(CO)C(=C=O)CCO >> CC(=O)/C(CCO)=C(/Br)CO  -1.9 ± 0.8
CC(Br)(CO)C(=C=O)CCO >> C=O.CC(Br)C(=C=O)CCO  +20.1 ± 0.8